[4+2] cycloaddition, calculated barrier and reaction energy (electronic energies, gas phase; relative to the pair in contact; ±4 kJ/mol)

(barrier, reaction energy; kJ/mol)
Fc1ccc(CBr)cc1.O=[N+]=O>>O=[N+]1O[C@@]2(F)C=C[C@]1(CBr)C=C2  40  30
Cc1ccc(CBr)cc1.O=[N+]=O>>C[C@@]12C=C[C@@](CBr)(C=C1)O[N+]2=O  42  13
N#Cc1ccc(CBr)cc1.O=[N+]=O>>N#CC1=C[C@H]2O[N+](=O)[C@@H]1C=C2CBr  49  5
N#Cc1ccc(CBr)cc1.O=[N+]=O>>N#C[C@@]12C=C[C@@](CBr)(C=C1)O[N+]2=O  62  39
BrCc1ccccc1.C=[NH2+]>>BrC[C@@]12C=C[C@@H](C=C1)C[NH2+]2  69  7
BrCc1ccccc1.C=[NH2+]>>BrCC1=C[C@H]2C=C[C@@H]1C[NH2+]2  72  5
CC#[O+].Clc1ccc(CBr)cc1>>CC1=[O+][C@@]2(CBr)C=C[C@]1(Cl)C=C2  73  63
CC#[O+].Clc1ccc(CBr)cc1>>CC1=[O+][C@H]2C=C(CBr)[C@@H]1C=C2Cl  74  42
Fc1ccc(CBr)cc1.O=[N+]=O>>O=[N+]1O[C@H]2C=C(CBr)[C@@H]1C=C2F  74  36
CC#[O+].FC(F)(F)c1ccc(CBr)cc1>>CC1=[O+][C@H]2C=C(CBr)[C@@H]1C=C2C(F)(F)F  76  44